Isomers, calculated energies in kcal/mol (electronic energies, gas phase; best shapes found; from a machine-learned potential, ±0.6 kcal/mol)

| isomer | energy |
|---|---|
| COCCCc1ccncc1 | 0 |
| C1=C[C@@H]2CCCOC[C@H]2C=N1 | 17 |
| COCCCC1=C=CN=CC1 | 75 |

| isomer | energy |
|---|---|
| O[C@@H]1CO[C@H](S)N1 | 0 |
| COCN(S)C=O | 8 |
| OC1COCN1S | 12 |
| O=CCOCNS | 21 |

| isomer | energy |
|---|---|
| NC[SiH2]C1CCCC1 | 0 |
| C=C(CCC)[SiH2]CN | 13 |
| C=CCCC[SiH2]CN | 16 |
| CCCC1(C)NC[SiH2]1 | 20 |

| isomer | energy |
|---|---|
| O=S(=O)(O)OCCCCO | 0 |
| O=S(=O)([O-])[OH+]CCCCO | 11 |
| CCC[O+](CO)S(=O)(=O)[O-] | 19 |

| isomer | energy |
|---|---|
| NC/C(N)=N/C(Br)CS | 0 |
| N=C(CN)NC(Br)CS | 2 |
| N[C@@]1(N[C@H](Br)CS)CN1 | 25 |
| [CH2-]/[NH+]=C(/N)NC(Br)CS | 49 |

| isomer | energy |
|---|---|
| C=C1CCCC12CC2 | 0 |
| C#CCCCC(=C)C | 22 |
| C#CCCC/C=C/C | 23 |
| C#CCCCCC=C | 25 |
| C#CCCCC1CC1 | 31 |

| isomer | energy |
|---|---|
| [C-]#[N+]P | 0 |
| C1=NP1 | 11 |
| C1N=P1 | 11 |
| C1=PN1 | 28 |

| isomer | energy |
|---|---|
| CC[C@@]1(Br)NCN[C@@H]1C | 0 |
| CCNC/N=C(\Br)CC | 13 |
| C/C=N\CNC(Br)CC | 15 |

| isomer | energy |
|---|---|
| CO[C@@]1(S[C@@H](C)O)CCCO1 | 0 |
| CO[C@H]1OCC[C@H]1S[C@@H](C)O | 4 |
| CO/C(=C\CCO)SC(C)O | 19 |

| isomer | energy |
|---|---|
| NCCCOc1ccccc1 | 0 |
| C1=C[C@@H]2NCCCO[C@H]2C=C1 | 29 |
| NCCCOC1=CC=C=CC1 | 75 |